Calculated reactions (gas phase, electronic energies; relative to separate molecules; closed-shell steps only)

product, barrier (kcal/mol)

# CCCC1(C=N)CC1
CCCC1=CNCC1	54.5 ± 2.1  ([1,3] shift of a group)
C=C/C(=C\N)CCC	61.2 ± 2.1
CCCC(=C=N)CC	63.0 ± 2.1
C/C=C(\C=N)CCC	63.1 ± 2.1
C=CC.NC=C1CC1	65.7 ± 0.6  (loss of propene)

# C/C=C\C(C)/C(=C/C)C(C)=S
CC=C=C(C)SC(C)/C=C/C	38.6 ± 0.8  ([3,3] sigmatropic shift)
C=C1S[C@@H](CC)[C@H](C)/C1=C/C	42.4 ± 0.8
C.C=C/C=C/C(=C/C)C(C)=S	77.2 ± 0.8  (loss of methane)
C.C=C/C=C\C(=C\C)C(C)=S	82.8 ± 0.8  (loss of methane)

# CN1N=C[C@@H]2C[C@@]21C
C=C(C)/C=C\N=N\C	44.6 ± 2.1
C=[N+]1NC=CC[C-]1C	77.9 ± 0.6

# C=C(F)[C@@](O)(S)S[C@@H](C)OC
C=C(F)C(=S)SC(C)OC.O	34.5 ± 0.8  (loss of water)
C=C(F)C(O)=S.COC(C)S	40.0 ± 0.8
C=C(F)C(=O)S.COC(C)S	40.3 ± 0.8

# O=C=C1ON2CC1=CNS2
O=C=C([O-])C1=CN[S+]=NC1	7.1 ± 0.8  (ring opening)

# CCC1[BH2-]C1=C=[O+]C(C)=N
CC#N.CC[C@@H]1[BH2-][C@H]1C#[O+]	16.4 ± 0.7
CCC1[BH-]2/C(=[O+]\C(C)=N)C21	48.6 ± 0.7

# CS(=O)/C=C\C1CC1[SiH3]
[CH2-][S+](O)/C=C\C1CC1[SiH3]	49.5 ± 0.6  ([1,3] hydrogen shift)
C[S+](O)[CH-]/C=C1/CC1[SiH3]	52.0 ± 0.6  ([1,5] hydrogen shift)
CS/C=C\[C@@H]1C[C@H]1[SiH2]O	57.4 ± 0.6
C[S+](O)[CH-]C1C2C([SiH3])C12	77.7 ± 0.7

# CC/C(C)=C(\Cl)C(C)C
CCC(C)=C=C(C)C.Cl	62.7 ± 0.6  (loss of hydrogen chloride)

# [BH3-]OC(=[NH2+])Cc1cccs1
[BH3-][OH+]C(=N)Cc1cccs1	54.2 ± 0.7  ([1,3] hydrogen shift)
B.C=C1CC=CS1.N=C=O	71.4 ± 0.7
BOC(N)Cc1cccs1	73.0 ± 0.7
[BH3-]O/C([NH3+])=C/c1cccs1	85.3 ± 0.7  ([1,3] hydrogen shift)

# C1=NOC2=C1OC2.CC(=S)P1CC1
C=C(S[C@@]12C=NO[C@@H]1CO2)P1CC1	13.6 ± 0.9  (addition)
C=C(SC1NOC2=C1OC2)P1CC1	26.6 ± 0.9  (addition)
CC(=S)P12(CC1)OCc1oncc12	29.8 ± 1.1
C[C@@H](S[C@@]12C=NOC1=CO2)P1CC1	32.4 ± 0.9  (addition)

# C=CC(S)CC.O=C1N=CCO1
CC[C@@H](S)[C@H]1CN2C(=O)[C@H]2CO1	90.4 ± 0.8
CC[C@@H](S)[C@H]1COC[C@@H]2C(=O)N21	95.9 ± 0.9

# C/N=C/CO.COC(C)=S
C=N[C@@H](CO)S[C@@H](C)OC	35.6 ± 0.8  (addition)
C=N[C@@H](CO)[C@](C)(S)OC	41.1 ± 0.7  (addition)
COC(C)SN(C)/C=C/O	46.3 ± 0.7  (addition)
C/N=C/COC(C)=S.CO	53.8 ± 0.7
C/N=C(/CO)SC(C)OC	58.8 ± 0.7  (addition)
C/N=C/COSC(C)OC	60.1 ± 0.8  (addition)